Calculated reactions, lowest barriers found (gas phase, no zero-point energy; products apart; closed-shell steps only; from a machine-learned potential)

product, barrier, reaction energy (kcal/mol)

CCC1(C=N)CCOCO1
C=C.C=O.CCC(=O)C=N	74.2 ± 0.7	38.3 ± 0.7
C=N.CCC1=CCOCO1	86.6 ± 2.1	22.3 ± 0.7
CCC(C=N)(CC=O)OC	98.4 ± 0.7	8.0 ± 0.7